Computed reactions, easiest found (gas phase, no zero-point energy)

Start: C/C=N\C1CS1
  CC1N=CCS1   barrier 34.3 ± 0.5 kcal/mol   reaction energy -21.1 ± 0.4 kcal/mol  ([1,3] shift of a group)
  C=C/N=C/CS   barrier 41.0 ± 0.4 kcal/mol   reaction energy -0.7 ± 0.4 kcal/mol
  CC/N=C\C=S   barrier 43.6 ± 0.4 kcal/mol   reaction energy 3.3 ± 0.4 kcal/mol
  C/C=N\CC=S   barrier 49.2 ± 0.4 kcal/mol   reaction energy 3.9 ± 0.4 kcal/mol
  C=C(S)/N=C\C   barrier 60.0 ± 2.0 kcal/mol   reaction energy -0.5 ± 0.4 kcal/mol